Isomers, calculated energies in kcal/mol (gas phase, no zero-point energy; best shapes found; from a machine-learned potential)

isomer,energy
CC1=C(S)COC=N1,0.0
CC1=NCOC=C1S,2.4 ± 0.6
C=C(S)/C(C)=N\C=O,5.9 ± 0.6
CC1=[N+]=COCC1[S-],38.4 ± 2.1

isomer,energy
CPC1CC(Br)=C(C)O1,0.0
CP[C@@H]1C[C@@]1(Br)C(C)=O,3.2 ± 0.6
C=C(O)[C@]1(Br)C[C@H]1PC,17.5 ± 0.6

isomer,energy
COC1=C(F)CC=C1O,0.0
COC1=C(O)CC=C1F,1.4 ± 0.6
COC1=C(O)C=CC1F,4.5 ± 0.6
CO/C=C(\F)CC=C=O,15.5 ± 0.6
C=[O+][C-]1C(O)=CCC1F,40.0 ± 2.1
C[OH+]/[C-]=C(\F)CC=C=O,85.2 ± 0.6

isomer,energy
CN1[C@@H]2CC(C)(C)[C@@]1(C)CO2,0.0
CN1C=CC(C)(C)C1(C)CO,8.2 ± 0.8
C=C(CO)C(C)(C)/C=C\NC,23.7 ± 0.8
CC(C)=C[CH-]/[N+](C)=C(\C)CO,47.8 ± 0.9
CC(C)=C[CH-]/[N+](C)=C(/C)CO,49.3 ± 0.8